Isomers by computed energy, kcal/mol (electronic energies, gas phase; best shapes found; machine-learned potential, ±0.7 kcal/mol)

CP(C)C/C=C/C(F)(F)F < C=C(CP(C)C)C(F)(F)F < CP(C)[C@@H]1C[C@H]1C(F)(F)F
0.0, 1.0, 3.3

C/C=N/C(Br)(CO)C(=O)F < O=C(F)/C(CO)=N\CCBr < OCC1=NCCOC1(F)Br < O=C(Br)/C(CO)=N\CCF < C=C/N=C(/CO)C(O)(F)Br < F[C@@]1(Br)OCCN[C@@]12CO2
0.0, 3.8, 10.6, 13.9, 23.1, 29.5